Calculated reactions, lowest barriers found (gas phase, electronic energies; products apart; closed-shell steps only)

reaction, barrier, reaction energy (kcal/mol)
C=CCOC/C=C\F>>C=CC.O=C/C=C\F,45.9 ± 0.6,0.2 ± 0.6
C=CCOC/C=C\F>>C=CC=O.C=CCF,47.4 ± 0.6,1.5 ± 0.6
C=CC(OC/C=C/C=O)OC(C)=O>>C=C[C]OC/C=C/C=O.CC(=O)O,48.1 ± 0.5,59.8 ± 0.5
C=CC(OC/C=C/C=O)OC(C)=O>>CC(=O)CCC(=O)OC/C=C/C=O,80.8 ± 0.5,-20.0 ± 0.5
C=CCOC(C=C)c1ccco1>>C/C=C/c1ccco1.C=CC=O,42.0 ± 0.5,-5.2 ± 0.5
C=CCOC(C=C)c1ccco1>>C=C=C.C=CC(O)c1ccco1,84.0 ± 0.5,25.3 ± 0.5
ClC1=C(N2NS2)C(Br)C1>>[S-]/[NH+]=N\C1=C(Cl)CC1Br,21.8 ± 2.1,-20.3 ± 0.6
ClC1=C(N2NS2)C(Br)C1>>N=S=NC1=C(Cl)CC1Br,22.7 ± 2.1,-32.8 ± 0.6
ClC1=C(N2NS2)C(Br)C1>>C=C(Cl)/C(=C/Br)N1NS1,33.7 ± 0.6,-1.9 ± 0.6
C=C1OCCC1C(C)(C)N>>CC1(C)N[C@]2(C)OCC[C@H]12,66.6 ± 2.1,-1.0 ± 0.7
C=C1OCCC1C(C)(C)N>>CC1=[O+][CH-]CC1C(C)(C)N,82.0 ± 0.7,46.8 ± 0.7
C=C1OCCC1C(C)(C)N>>C.C=C1OCCC1C(C)=N,87.8 ± 2.1,12.7 ± 0.7
C=C1OCCC1C(C)(C)N>>C=C1CCCO1.CC(C)=N,95.9 ± 0.7,16.2 ± 0.7
B/C(=C\OC(=C)N)CC>>BC(C=O)CC.C=C=N,47.8 ± 0.7,21.2 ± 0.6
B/C(=C\OC(=C)N)CC>>C=C=[NH+][BH2-]C(C=O)CC,48.0 ± 0.7,-4.0 ± 0.6
B/C(=C\OC(=C)N)CC>>B/C(=C\O)CC.C=C=N,65.7 ± 0.6,19.5 ± 0.6